Computed reactions, easiest found (electronic energies, gas phase; products apart; ±0.6 kcal/mol)

Reactant: C#C/C(=N/CO)C(=O)OC
Product: C#CC(=N)C(=O)OC.C=O
Reaction energy: 15.4 kcal/mol
Barrier: 46.7 kcal/mol

---

Reactant: O=C(O)N1[C@@H]2O[C@@H]2[C@@H]1O
Product: O=C[C@H]1O[C@H]1N=C(O)O
Reaction energy: -5.2 kcal/mol
Barrier: 25.4 kcal/mol

Reactant: O=C(O)N1[C@@H]2O[C@@H]2[C@@H]1O
Product: O=C1CN(C(=O)O)C1O
Reaction energy: -26.9 kcal/mol
Barrier: 42.1 kcal/mol

Reactant: O=C(O)N1[C@@H]2O[C@@H]2[C@@H]1O
Product: O=C(O)/N=C/O/C=C/O
Reaction energy: -17.3 kcal/mol
Barrier: 48.4 kcal/mol

Reactant: O=C(O)N1[C@@H]2O[C@@H]2[C@@H]1O
Product: O=C(O)/N=C/O/C=C\O
Reaction energy: -20.8 kcal/mol
Barrier: 49.0 kcal/mol

Reactant: O=C(O)N1[C@@H]2O[C@@H]2[C@@H]1O
Product: O=C[C@H]1OC(O)=N[C@H]1O
Reaction energy: -22.9 kcal/mol
Barrier: 52.6 kcal/mol